Isomers, calculated energies in eV (gas phase, no zero-point energy; best shapes found; from a machine-learned potential, ±0.03 eV)

OCCc1ccc(C(F)(F)F)cc1  0.00
O[C@H]1C[C@@]12C=C[C@H](C(F)(F)F)C=C2  1.65
FC(F)(F)C1=CCC2(C=C1)CCO2  1.78
OCCC1=C=CC(C(F)(F)F)=CC1  3.26

C[C@]1(O)CC[C@@H](S(C)(=O)=O)O1  0.00
CC(=O)CCC(O)S(C)(=O)=O  0.24
C=C(O)CCC(O)S(C)(=O)=O  0.73
C=S(=O)(O)C(O)CCC(C)=O  2.32
CC(=O)CCC(O)=S(C)(=O)O  2.75